Computed reactant, transition state and product (gas phase, no zero-point energy; from a machine-learned potential, ±0.8 kcal/mol)

CCC(C)(CC)CCF → C=CC(C)(CC)CC.F (loss of hydrogen fluoride)

Start (Å)
C 2.07 -0.05 -1.70
C 1.03 0.77 -0.95
C 0.26 0.04 0.17
C 1.26 -0.54 1.18
C -0.59 -1.08 -0.44
C -1.40 -1.91 0.55
C -0.59 1.07 0.93
C -1.68 1.78 0.17
F -2.78 0.95 -0.03
H 2.85 -0.41 -1.03
H 1.64 -0.91 -2.20
H 2.55 0.57 -2.46
H 1.51 1.64 -0.51
H 0.31 1.15 -1.68
H 1.82 -1.37 0.75
H 1.97 0.22 1.50
H 0.74 -0.91 2.06
H 0.07 -1.75 -0.99
H -1.27 -0.64 -1.18
H -2.09 -1.29 1.13
H -0.76 -2.45 1.24
H -2.00 -2.65 0.02
H 0.08 1.84 1.32
H -1.05 0.60 1.81
H -1.36 2.12 -0.81
H -2.04 2.64 0.73

Saddle point (Å), 62 kcal/mol above the start
C 2.25 0.01 -1.62
C 1.14 0.82 -0.96
C 0.30 0.09 0.11
C 1.22 -0.51 1.18
C -0.54 -1.01 -0.56
C -1.29 -1.94 0.38
C -0.56 1.15 0.79
C -1.65 1.76 0.17
F -2.96 0.81 1.25
H 2.99 -0.32 -0.90
H 1.86 -0.87 -2.13
H 2.77 0.62 -2.36
H 1.59 1.70 -0.48
H 0.46 1.20 -1.72
H 1.79 -1.35 0.79
H 1.92 0.24 1.54
H 0.64 -0.86 2.03
H 0.13 -1.60 -1.18
H -1.25 -0.54 -1.25
H -1.98 -1.40 1.03
H -0.61 -2.51 1.01
H -1.87 -2.66 -0.19
H -0.06 1.75 1.54
H -1.63 0.69 1.36
H -2.07 1.39 -0.76
H -2.03 2.71 0.51

Product (Å), +7 kcal/mol from the start
C 2.46 0.01 -1.49
C 1.32 0.87 -0.97
C 0.30 0.17 -0.05
C 1.03 -0.51 1.12
C -0.52 -0.85 -0.86
C -1.43 -1.77 -0.05
C -0.55 1.28 0.52
C -1.83 1.57 0.23
F -2.11 0.19 2.99
H 3.10 -0.33 -0.68
H 2.10 -0.87 -2.02
H 3.08 0.58 -2.18
H 1.74 1.72 -0.43
H 0.76 1.29 -1.82
H 1.61 -1.36 0.77
H 1.71 0.19 1.60
H 0.33 -0.87 1.87
H 0.19 -1.47 -1.41
H -1.09 -0.31 -1.61
H -2.15 -1.21 0.55
H -0.86 -2.40 0.62
H -1.99 -2.42 -0.72
H -0.03 1.93 1.21
H -1.89 0.57 2.17
H -2.41 0.97 -0.45
H -2.31 2.43 0.67

Changing bonds at start, saddle and product (Å; atoms numbered as listed): C7–H24 1.09, 1.30, 2.24; C8–F9 1.39, 1.95, 3.10; F9–H24 2.55, 1.34, 0.93


NC(=O)c1cccnc1O[N+](=O)[O-] → N/C(O[N+](=O)[O-])=C1\C=CC=NC1=O ([1,5] shift of a group)

Start (Å)
C 0.62 0.95 -1.15
C 1.72 0.30 -1.68
C 2.13 -0.90 -1.12
N 1.50 -1.46 -0.08
C 0.45 -0.84 0.40
C -0.05 0.38 -0.07
O -0.12 -1.41 1.52
N -1.25 -2.27 1.18
O -1.82 -2.66 2.15
O -1.42 -2.48 0.02
C -1.28 0.99 0.52
N -1.27 2.35 0.57
O -2.24 0.33 0.87
H 0.26 1.88 -1.57
H 2.26 0.72 -2.53
H 2.98 -1.43 -1.50
H -2.04 2.78 1.06
H -0.39 2.84 0.57

Saddle point (Å), 31 kcal/mol above the start
C -1.16 -0.72 -0.68
C -1.67 -1.82 -0.06
C -1.19 -2.12 1.24
N -0.27 -1.46 1.88
C 0.31 -0.36 1.27
C -0.19 0.06 -0.03
O 1.24 0.23 1.85
N 2.65 0.94 0.35
O 3.30 1.63 1.01
O 2.74 -0.02 -0.32
C 0.25 1.29 -0.60
N -0.44 1.86 -1.62
O 1.28 1.95 -0.23
H -1.48 -0.47 -1.69
H -2.40 -2.46 -0.53
H -1.61 -2.97 1.77
H -1.42 1.67 -1.71
H -0.11 2.75 -1.93

Product (Å), +29 kcal/mol from the start
C -1.17 -0.77 -0.65
C -1.70 -1.85 -0.02
C -1.26 -2.13 1.32
N -0.34 -1.49 1.97
C 0.33 -0.43 1.33
C -0.18 0.01 0.02
O 1.27 0.10 1.89
N 2.60 1.22 0.10
O 3.31 1.86 0.79
O 2.71 0.22 -0.52
C 0.25 1.20 -0.55
N -0.34 1.78 -1.62
O 1.26 1.96 -0.09
H -1.46 -0.53 -1.66
H -2.43 -2.48 -0.49
H -1.72 -2.96 1.85
H -1.32 1.61 -1.79
H 0.02 2.67 -1.90

Bond lengths, start to saddle to product (Å; atoms in order): O7–N8 1.46, 2.18, 2.49; N8–O13 2.80, 1.79, 1.54


CNC(N)NC/C(O)=C/CO → C=CC(=O)CNC(N)NC.O (loss of water)

Start (Å)
C -2.89 -2.73 -0.23
N -1.75 -1.89 0.09
C -1.97 -0.47 -0.16
N -3.04 0.19 0.56
N -0.76 0.21 0.23
C 0.40 -0.09 -0.61
C 1.63 0.54 -0.05
O 2.03 -0.05 1.11
C 2.25 1.57 -0.64
C 3.51 2.23 -0.17
O 3.66 2.06 1.24
H -3.14 -2.62 -1.29
H -2.63 -3.77 -0.06
H -3.80 -2.51 0.35
H -1.46 -2.00 1.05
H -2.21 -0.38 -1.23
H -2.90 0.08 1.56
H -3.94 -0.22 0.33
H -0.95 1.21 0.22
H 0.27 0.25 -1.64
H 0.53 -1.17 -0.62
H 2.74 0.50 1.48
H 1.82 1.95 -1.56
H 3.48 3.30 -0.41
H 4.38 1.81 -0.69
H 4.55 2.33 1.49

Saddle point (Å), 32 kcal/mol above the start
C -2.69 -2.86 -0.17
N -1.61 -1.92 0.07
C -1.97 -0.53 -0.13
N -3.03 0.03 0.69
N -0.79 0.26 0.16
C 0.31 0.08 -0.77
C 1.58 0.67 -0.23
O 2.04 0.22 0.88
C 2.24 1.71 -0.87
C 3.50 2.04 -0.35
O 3.22 2.28 1.43
H -3.02 -2.77 -1.21
H -2.32 -3.87 -0.03
H -3.56 -2.72 0.48
H -1.22 -2.02 1.00
H -2.30 -0.45 -1.18
H -2.80 -0.09 1.66
H -3.91 -0.44 0.51
H -1.08 1.23 0.21
H 0.10 0.51 -1.76
H 0.46 -0.99 -0.90
H 2.71 1.31 1.38
H 1.73 2.35 -1.58
H 3.97 2.98 -0.64
H 4.19 1.23 -0.18
H 4.05 2.12 1.90

Product (Å), -6 kcal/mol from the start
C -2.88 -2.66 -1.01
N -1.65 -2.06 -0.52
C -1.84 -0.77 0.13
N -2.69 -0.71 1.31
N -0.53 -0.33 0.56
C 0.40 -0.08 -0.51
C 1.44 0.92 -0.10
O 1.32 1.58 0.92
C 2.59 1.07 -1.04
C 3.62 1.87 -0.78
O 2.96 3.68 1.98
H -3.33 -2.00 -1.76
H -2.65 -3.60 -1.49
H -3.63 -2.84 -0.23
H -1.18 -2.68 0.13
H -2.29 -0.11 -0.62
H -2.33 -1.34 2.02
H -3.63 -0.99 1.09
H -0.62 0.50 1.13
H -0.08 0.32 -1.42
H 0.90 -1.00 -0.82
H 2.33 2.99 1.74
H 2.55 0.47 -1.94
H 4.44 1.94 -1.48
H 3.68 2.46 0.12
H 2.92 3.74 2.93

Changing bonds at start, saddle and product (Å; atoms numbered as listed): O8–H22 0.97, 1.37, 1.92; C10–O11 1.43, 1.82, 3.36; O11–H22 1.83, 1.10, 0.97